Computed reactions and their energies (electronic energies, gas phase; products apart; machine-learned potential, ±0.6 kcal/mol)

C[P:2]([CH3:1])[CH:3](N)C=[NH:4]>>C[P:2]=[CH2:1].N/[CH:3]=C\[NH2:4]
broken C1–H5, P2–C3; formed N4–H5
ΔE 30 kcal/mol

CP(C)[CH:1](N)C=[NH:2]>>CP(C)/[C:1](N)=C\[NH2:2]
broken C1–H3; formed N2–H3
ΔE 0 kcal/mol

CP(C)[CH:1](N)[CH:2]=N>>CP(C)[CH2:1]N.[NH+]#[C-:2]
broken C1–C2, C2–H3; formed C1–H3
ΔE 27 kcal/mol

C[P:1](C)[CH:2](C=[NH:4])[NH2:3]>>C([CH:2]=[NH:3])=[NH:4].C[PH:1]C
broken P1–C2, N3–H5, N4–H6; formed P1–H6, N4–H5
ΔE 25 kcal/mol

CS[C@@H:3]([C@@H:2](C)C=[CH2:1])[OH:4]>>C/[CH:2]=C/[CH3:1].CS[CH:3]=[O:4]
broken C2–C3, O4–H5; formed C1–H5
ΔE 6 kcal/mol

CS[C@@H:3]([C@@H:2](C)C=[CH2:1])[OH:4]>>C/[CH:2]=C\[CH3:1].CS[CH:3]=[O:4]
broken C2–C3, O4–H5; formed C1–H5
ΔE 7 kcal/mol

C=C[C@H](C)[C@@H:1]([OH:2])[S:3]C>>C=CC(C)[CH:1]=[O:2].C[SH:3]
broken C1–S3, O2–H4; formed S3–H4
ΔE 16 kcal/mol

C=C[C@H:1](C)[C@@H:2](O)[S:3]C>>C=C/[C:1](C)=[CH:2]/O.C[SH:3]
broken C1–H4, C2–S3; formed S3–H4
ΔE 18 kcal/mol

CS[C@@H]([C@@H](C)[CH:2]=[CH2:1])[OH:3]>>CS[C@H]1[C@@H](C)[C@H:2]([CH3:1])[O:3]1
broken O3–H4; formed C1–H4, C2–O3
ΔE 5 kcal/mol